[R]c1ccccn1 with hydrogen cyanide ([4+2] cycloaddition): computed barriers for 11 substituents R (electronic energies, gas phase; relative to separate molecules; lowest routes found; ±3 kJ/mol)

R = trifluoromethyl: C#N.FC(F)(F)c1ccccn1 → FC(F)(F)[C@]12C=C[C@H](C=N1)N=C2

R,barrier / kJ/mol,reaction energy / kJ/mol
trifluoromethyl,166,63
propargyl,167,67
allyl,169,67
acetyl,171,80
bromo,173,75
isopropenyl,174,80
methoxycarbonyl,176,75
fluoro,177,81
trifluoromethoxy,178,83
methylthio,179,85
methoxy,187,98